Computed reactions, easiest found (gas phase, no zero-point energy; products apart; from a machine-learned potential)

Start: CCOC(C)=C=C(F)NC
- CCOC(C)=C=C=NC.F: barrier 154 ± 3 kJ/mol; ΔE = +78 ± 3 kJ/mol  (loss of hydrogen fluoride)
- CC#C/C(F)=N/C.CCO: barrier 177 ± 3 kJ/mol; ΔE = +52 ± 3 kJ/mol  (loss of ethanol)
- C=C.CN/C(F)=C\C(C)=O: barrier 194 ± 3 kJ/mol; ΔE = -73 ± 3 kJ/mol  (loss of ethylene)
- CCO/C(C)=C\C(F)=N\C: barrier 199 ± 3 kJ/mol; ΔE = -87 ± 3 kJ/mol  ([1,3] hydrogen shift)
- CC#CC(F)NC.CC=O: barrier 217 ± 3 kJ/mol; ΔE = +40 ± 3 kJ/mol  (loss of acetaldehyde)
- CC/C(C(C)=O)=C(\F)NC: barrier 262 ± 3 kJ/mol; ΔE = -177 ± 3 kJ/mol  ([1,3] shift of a group)


Start: OC(O)/C=C1\CN1
- N=C(/C=C/O)CO: barrier 183 ± 2 kJ/mol; ΔE = -113 ± 2 kJ/mol
- O.O=C/C=C1\CN1: barrier 187 ± 2 kJ/mol; ΔE = +19 ± 2 kJ/mol  (loss of water)
- C=C1CN1.O=CO: barrier 287 ± 2 kJ/mol; ΔE = +4 ± 2 kJ/mol  (loss of formic acid)
- OC(O)[C@H]1[C@H]2CN12: barrier 291 ± 2 kJ/mol; ΔE = +33 ± 2 kJ/mol
- O.OC=C=C1CN1: barrier 317 ± 2 kJ/mol; ΔE = +132 ± 2 kJ/mol  (loss of water)


Start: C=C1O[C@]2(C)C[C@@]1(S)CO2
- CC1=[O+][C@]2(C)C[C@@]1([S-])CO2: barrier 165 ± 3 kJ/mol; ΔE = +109 ± 3 kJ/mol  ([1,4] hydrogen shift)
- C=C(O)C1(S)C=C(C)OC1: barrier 233 ± 3 kJ/mol; ΔE = +36 ± 3 kJ/mol
- C=C1CC(S)(C(=C)O)CO1: barrier 239 ± 3 kJ/mol; ΔE = +50 ± 3 kJ/mol
- C=C1CC(S)(CO)C(=C)O1: barrier 283 ± 3 kJ/mol; ΔE = +46 ± 3 kJ/mol
- C=C1OC(C)(C)OCC1=S: barrier 295 ± 3 kJ/mol; ΔE = +38 ± 3 kJ/mol
- C=C1OC(C)(OC)CC1=S: barrier 313 ± 3 kJ/mol; ΔE = +35 ± 3 kJ/mol
- C=COC1(C)CC(=S)CO1: barrier 322 ± 3 kJ/mol; ΔE = +50 ± 3 kJ/mol
- C#C[C@]1(S)CO[C@](C)(O)C1: barrier 384 ± 3 kJ/mol; ΔE = +96 ± 3 kJ/mol


Start: CPC(=O)F
- CP(F)C=O: barrier 159 ± 1 kJ/mol; ΔE = -20 ± 2 kJ/mol
- CC(=O)PF: barrier 175 ± 2 kJ/mol; ΔE = -18 ± 2 kJ/mol
- CP=C=O.F: barrier 205 ± 2 kJ/mol; ΔE = +74 ± 1 kJ/mol  (loss of hydrogen fluoride)
- C/P=C(/O)F: barrier 250 ± 2 kJ/mol; ΔE = +87 ± 2 kJ/mol  ([1,3] hydrogen shift)